Easiest reactions found, calculated (electronic energies, gas phase; relative to separate molecules; ±0.8 kcal/mol)

reaction, barrier, reaction energy (kcal/mol)
C=C1N(N)P1C.SCC1=CS1 >> CP1N(N)C12C[S+]1[C-](CS)C12  14  -14
C=C1N(N)P1C.SCC1=CS1 >> C=C1N([NH2+]/C=C(\[S-])CS)P1C  22  -39